Reactions found by calculation (gas phase, no zero-point energy; closed-shell steps only)

C=C[CH:1](C=O)[c:2]1ccc(Cl)c[cH:3]1 → C=C[C@@:1]1(C=O)[C@@H:2]2C=CC(Cl)=C[C@H:3]12 (rearrangement): broken C1-H4; formed C1-C3, C2-H4; reaction energy 32.6 ± 0.8 kcal/mol   activation energy 67.4 ± 2.2 kcal/mol

C=C[CH:1](C=O)c1ccc(Cl)c[cH:2]1 → C=C/[C:1](C=O)=C1\C=CC(Cl)=C[CH2:2]1 ([1,3] hydrogen shift): broken C1-H3; formed C2-H3; reaction energy 23.6 ± 0.9 kcal/mol   activation energy 77.2 ± 0.9 kcal/mol

C=C[CH:1](C=O)c1ccc(Cl)c[cH:2]1 → C=C/[C:1](C=O)=C1/C=CC(Cl)=C[CH2:2]1 (hydrogen shift): broken C1-H3; formed C2-H3; reaction energy 24.9 ± 0.8 kcal/mol   activation energy 88.4 ± 0.8 kcal/mol